Lowest calculated barriers found (electronic energies, gas phase; reactants and products apart; machine-learned potential)

C#[N+][O-].NC1CO1
- N=CCO.[C-]#[N+]O: activation energy 8.1 ± 0.5 kcal/mol, reaction energy 1.2 ± 0.5 kcal/mol
- N=CCO/C=N\O: activation energy 14.8 ± 0.5 kcal/mol, reaction energy -37.1 ± 0.5 kcal/mol
- O/N=C\NC1CO1: activation energy 19.7 ± 0.5 kcal/mol, reaction energy -29.7 ± 0.5 kcal/mol
- C#[N+][O-].COC=N: activation energy 43.6 ± 0.5 kcal/mol, reaction energy -15.4 ± 0.5 kcal/mol
C1=CCC=C1.N#CC1CO1
- C1=C[C@@H]2C[C@H]1C([C@@H]1CO1)=N2: activation energy 24.9 ± 0.7 kcal/mol, reaction energy -8.0 ± 0.7 kcal/mol
- C1=C[C@@H]2C[C@H]1C([C@H]1CO1)=N2: activation energy 25.5 ± 0.7 kcal/mol, reaction energy -5.1 ± 0.7 kcal/mol
- N=C(C1C=CC=C1)C1CO1: activation energy 33.2 ± 0.7 kcal/mol, reaction energy -13.0 ± 0.7 kcal/mol
- C1=CC(/N=C/C2CO2)C=C1: activation energy 45.4 ± 0.7 kcal/mol, reaction energy -2.0 ± 0.7 kcal/mol
- N#C[C@]1([C@H]2C=CCC2)CO1: activation energy 47.8 ± 0.7 kcal/mol, reaction energy -24.4 ± 0.7 kcal/mol
- C(=NC1C=CCC1)=C1CO1: activation energy 48.7 ± 0.7 kcal/mol, reaction energy 24.0 ± 0.7 kcal/mol
- N#C[C@]1([C@@H]2C=CCC2)CO1: activation energy 49.0 ± 0.7 kcal/mol, reaction energy -24.3 ± 0.7 kcal/mol
- N#C[C@H]1O[C@H]1[C@H]1C=CCC1: activation energy 50.3 ± 0.7 kcal/mol, reaction energy -24.0 ± 0.7 kcal/mol
- N#C[C@H]1CO[C@@H]2C=CC[C@H]12: activation energy 51.0 ± 2.1 kcal/mol, reaction energy -48.3 ± 0.7 kcal/mol
- N#C[C@H]1O[C@@H]1[C@@H]1C=CCC1: activation energy 51.2 ± 0.7 kcal/mol, reaction energy -23.8 ± 0.7 kcal/mol
- C(=NC1CC=CC1)=C1CO1: activation energy 51.4 ± 0.7 kcal/mol, reaction energy 23.6 ± 0.7 kcal/mol
- N#C[C@H]1O[C@@H]1[C@H]1C=CCC1: activation energy 52.0 ± 0.7 kcal/mol, reaction energy -23.6 ± 0.7 kcal/mol
- N#C[C@H]1CO[C@@H]2C=C[C@H]1C2: activation energy 55.1 ± 2.1 kcal/mol, reaction energy -42.4 ± 0.7 kcal/mol
- N#C[C@H]1C[C@@H]2C=C[C@@H](C2)O1: activation energy 56.1 ± 0.7 kcal/mol, reaction energy -40.9 ± 0.7 kcal/mol
- C1=CCO[C@H]2C=CC[C@H]2N=1: activation energy 57.6 ± 2.1 kcal/mol, reaction energy -1.7 ± 0.7 kcal/mol
- N#C[C@H]1OC[C@@H]2C=C[C@H]1C2: activation energy 60.7 ± 0.7 kcal/mol, reaction energy -40.6 ± 0.7 kcal/mol
C1CO1.S
- OCCS: activation energy 47.5 ± 0.4 kcal/mol, reaction energy -35.3 ± 0.3 kcal/mol
- CCOS: activation energy 68.0 ± 2.0 kcal/mol, reaction energy -17.0 ± 0.3 kcal/mol
- COCS: activation energy 75.0 ± 0.3 kcal/mol, reaction energy -24.6 ± 0.3 kcal/mol
C=COC.O=CC1CO1
- COC(C)O/C=C1\CO1: activation energy 43.8 ± 0.4 kcal/mol, reaction energy -0.5 ± 0.4 kcal/mol
- COCCC(=O)C1CO1: activation energy 49.1 ± 0.4 kcal/mol, reaction energy -27.3 ± 0.4 kcal/mol
- COCCO/C=C1\CO1: activation energy 58.0 ± 0.4 kcal/mol, reaction energy 9.6 ± 0.4 kcal/mol
CC[Si@@H]1[C@H]2O[C@H]21
- CC/[SiH]=C/C=O: activation energy 29.0 ± 0.4 kcal/mol, reaction energy -35.0 ± 0.4 kcal/mol
- CC[Si@H]1[C@@H]2[CH-][O+]21: activation energy 35.4 ± 0.4 kcal/mol, reaction energy 33.6 ± 0.4 kcal/mol
BO.ClCC1CO1
- OBOCCCCl: activation energy 36.2 ± 0.5 kcal/mol, reaction energy -77.5 ± 0.5 kcal/mol
- CC(CCl)OBO: activation energy 38.8 ± 0.5 kcal/mol, reaction energy -80.2 ± 0.5 kcal/mol
- OB[C@H](Cl)[C@H]1CO1.[H][H]: activation energy 46.2 ± 0.5 kcal/mol, reaction energy 1.3 ± 0.5 kcal/mol
- BOC(CO)CCl: activation energy 49.3 ± 0.5 kcal/mol, reaction energy -27.1 ± 0.5 kcal/mol
- BOCC(O)CCl: activation energy 49.9 ± 0.5 kcal/mol, reaction energy -27.9 ± 0.5 kcal/mol
- O[BH2-][OH+]C/C=C\Cl: activation energy 55.9 ± 0.5 kcal/mol, reaction energy -14.0 ± 0.5 kcal/mol
CC/C(=C/CCl)C1NCS1
- CCC(=C/CCl)/C=[NH+]/C[S-]: activation energy 23.5 ± 0.7 kcal/mol, reaction energy 12.1 ± 0.7 kcal/mol
C1=CCC=C1.C[Si](C)(C)C1CO1
- C[Si](C)(C)[C@]1([C@@H]2C=CCC2)CO1: activation energy 52.1 ± 2.2 kcal/mol, reaction energy -21.7 ± 0.8 kcal/mol
- C[Si](C)(C)[C@H]1O[C@@H]1[C@@H]1C=CCC1: activation energy 54.4 ± 0.8 kcal/mol, reaction energy -23.4 ± 0.8 kcal/mol
- C[Si](C)(C[C@H]1C=CCC1)[C@H]1CO1: activation energy 56.8 ± 0.8 kcal/mol, reaction energy -15.8 ± 0.8 kcal/mol
- C[Si](C)(C)[C@H]1CO[C@H]2C=C[C@@H]1C2: activation energy 60.9 ± 0.8 kcal/mol, reaction energy -38.5 ± 0.8 kcal/mol